[1,3] hydrogen shift, calculated (gas phase, electronic energies; closed-shell steps only; ±0.5 kcal/mol)

reaction energy in kcal/mol
- C=CC(C(=O)Cl)C(=O)C=N → C=C/C(C(=O)Cl)=C(/O)C=N: -4.3
- O=C1CC(O)ON1 → OC1=NOC(O)C1: 2.1
- NN1CCNC1=O → NN1CCN=C1O: 18.1
- CC(C)=CC(=O)CN(C)S → CC(C)=C/C(O)=C\N(C)S: 11.9
- CC[C@@H]1[C@@H](N)[C@@H]1[SiH3] → CC[C@H]1[C-]([SiH3])[C@@H]1[NH3+]: 62.5
- C/N=C(\CBr)C(C)=S → C=C(S)/C(CBr)=N/C: 6.5